Computed reactions and their energies (gas phase, no zero-point energy; relative to separate molecules; ±3 kJ/mol)

Reactions of CNC1=NCS1.F/C=C1\NS1
  C/N=C1/SCN1[C@H](F)[C@H]1NS1   ΔE = -148 kJ/mol